Computed reactions, easiest found (gas phase, no zero-point energy; relative to the pair in contact; products in contact; machine-learned potential, ±1.9 kJ/mol)

# CC(=N)[O-].OO

| product | barrier (kJ/mol) | reaction energy (kJ/mol) |
|---|---|---|
| C=C(N)[O-].OO | 104 | +63 |